Easiest reactions found, calculated (electronic energies, gas phase; relative to separate molecules; ±3 kJ/mol)

C#[N+][O-].CS(=O)(=O)C1=CC1
1. CS(=O)(=O)[C@]12C[C@H]1C=NO2; barrier 20 kJ/mol   ΔE = -307 kJ/mol  ([3+2] cycloaddition)
2. CS1(=O)(C2=CC2)OC=NO1; barrier 125 kJ/mol   ΔE = +29 kJ/mol  ([3+2] cycloaddition)
3. CS(=O)(=O)C1=CON=CC1; barrier 179 kJ/mol   ΔE = -348 kJ/mol